Computed reactions, easiest found (electronic energies, gas phase; reactants and products apart; ±0.7 kcal/mol)

reaction, barrier, reaction energy (kcal/mol)
CNC/C(=C\C(C)=O)OC>>CN/C=C(\C=C(\C)O)OC,35,8
CNC/C(=C\C(C)=O)OC>>C=NCC(/C=C(/C)O)OC,54,11
CNC/C(=C\C(C)=O)OC>>CNCC(=O)C(C)C(C)=O,74,-15
CNC/C(=C\C(C)=O)OC>>CNCC#CC(C)=O.CO,78,39
CC(=N)CC=S.N/C(=C/F)SS>>CC(=N)CCSC(F)C(=N)SS,13,-30
C=C=C(C)/C=N/N(C)CO>>C=C=C(C)/C=[NH+]/[N-]C.C=O,46,45
C=C=C(C)/C=N/N(C)CO>>C=C=C(C)/C=N/NC.C=O,49,22